Computed reactions and barriers (electronic energies, gas phase; products apart; closed-shell steps only; machine-learned potential, ±0.02 eV)

CC(C)[C:3](=C=[O:4])[NH:2][CH3:1] → CC(C)[C:3]#C[OH:4].[CH2:1]=[NH:2] (fragmentation): broken C1–H5, N2–C3; formed O4–H5; ΔE = 1.82 eV, Ea = 2.78 eV

CN[C:1](=C=[O:2])[CH:3](C)[CH3:4] → CN[C:1]#C[OH:2].C[CH:3]=[CH2:4] (loss of propene): broken C1–C3, C4–H5; formed O2–H5; ΔE = 2.36 eV, Ea = 2.90 eV